Substituent effects on [R]C=C=C with acetaldehyde enolate (hydrogen transfer between molecules), calculated (gas phase, electronic energies; relative to the pair in contact; products in contact; lowest routes found; machine-learned potential, ±1.8 kJ/mol)

R = oxiranyl: C=C=CC1CO1.C=C[O-] → C=CO.[CH-]=C=CC1CO1

R,barrier / kJ/mol,reaction energy / kJ/mol
acetyl,6,-14
formyl,8,-20
methoxycarbonyl,12,-13
ethynyl,19,7
silyl,27,21
2-furyl,27,19
fluoromethyl,33,30
oxiranyl,45,37
cyanomethyl,46,44
aminomethyl,57,51